Loss of methanethiol, calculated barrier and reaction energy (gas phase, no zero-point energy; products apart; closed-shell steps only; ±0.6 kcal/mol)

(barrier, reaction energy; kcal/mol)
CSC(O)(O)CCCBr | CS.O=C(O)CCCBr | 36.5 | -4.5
C=C=C(C)C(C)(O)SC | C=C=C(C)C(C)=O.CS | 44.1 | 7.0
CS[C@@H]1CCCO[Si@H]1O | CS.O[SiH]1C=CCCO1 | 74.0 | 21.1
CNC(=O)C(C)(N)C(=O)SC | CNC(=O)C1(C)NC1=O.CS | 76.7 | 48.1
C=C=C(C)C(C)(O)SC | C#C/C(C)=C(\C)O.CS | 55.1 | 18.7